Computed reactions, easiest found (electronic energies, gas phase; reactants and products apart; closed-shell steps only; from a machine-learned potential, ±0.9 kcal/mol)

reaction, barrier, reaction energy (kcal/mol)
CS(=O)(=O)OCc1ccc(F)cc1>>C=S(=O)(O)OCc1ccc(F)cc1,69.7,49.8
CS(=O)(=O)OCc1ccc(F)cc1>>COCc1ccc(F)cc1.O=S=O,81.5,16.5
CS(=O)(=O)OCc1ccc(F)cc1>>C=S1(=O)OCC2(C=CC(F)=CC2)O1,94.6,73.0
CS(=O)(=O)OCc1ccc(F)cc1>>CS(=O)(=O)OCC1=CCC(F)=C=C1,111.0,76.6
COS(C)(=O)=O.CP(C)C>>CO.CP(C)CS(C)(=O)=O,94.3,5.7